Calculated reactions (gas phase, no zero-point energy; relative to the pair in contact)

FC(F)(F)CN=C=S.[BH4-]
* B.FC(F)(F)C/N=C/[S-], Ea = 31 ± 3 kJ/mol
* [BH3-]N([C]S)CC(F)(F)F, Ea = 199 ± 3 kJ/mol
* F[BH2-]C(F)(F)CN=C=S.[H][H], Ea = 400 ± 9 kJ/mol

* * *

CN=C=S.[BH4-]
* B.C/N=C/[S-], Ea = 56 ± 1 kJ/mol
* B.C.N#C[S-], Ea = 102 ± 1 kJ/mol
* [BH3-]N(C)[C]S, Ea = 221 ± 1 kJ/mol